Isomers by computed energy, kJ/mol (gas phase, electronic energies; best shapes found; machine-learned potential, ±3 kJ/mol)

C[C@H]1C[C@@H](C[SiH2]O)[C@@](C)(N)C1 < C[C@H]1CN[C@@](C)(CC[SiH2]O)C1 < C/C(=C\C[SiH2]O)CC(C)CN
0, 32, 72